[1,2] hydrogen shift, calculated barrier (gas phase, electronic energies; closed-shell steps only)

barrier in kJ/mol
CC1(C)CC=NC1[SiH3] | CC1(C)CC=[NH+][C-]1[SiH3] | 286 ± 2
CCC(=O)N(S)C(C)F | CCC(=O)[NH+]([S-])C(C)F | 229 ± 3
C=NPCC(C)=C(C)C | C=[NH+][P-]CC(C)=C(C)C | 228 ± 3
CC[C@]1(Cl)C2=NN[C@@H]1CC=C2 | CC[C@]1(Cl)[C-]2C=CC[C@H]1N=[NH+]2 | 251 ± 9
CC(=N)/C=N\C(C)=C1NN1 | CC(=N)/C=N\C(C)=C1\[N-][NH2+]1 | 184 ± 3
CC/N=C1\N=NCN1 | CC/N=c1\[n-][nH]c[nH+]1 | 194 ± 2
S=NCCl | [S-]/[NH+]=C/Cl | 213 ± 8
C=CC/N=C(\F)OCCC | C=C[CH-]/[NH+]=C(\F)OCCC | 362 ± 3
NSC1=NCS1 | NSC1=[NH+][CH-]S1 | 269 ± 2
CCO/C(C)=C(F)/C=N\O | CCO/C(C)=C(F)/C=[NH+]\[O-] | 232 ± 3